Calculated reactions, lowest barriers found (gas phase, electronic energies; relative to separate molecules; machine-learned potential, ±3 kJ/mol)

# C#N.C=C(C)COC(C)=O
→ CC(=O)O/C=C(\C)CC=N: ΔE = -43 kJ/mol, Ea = 147 kJ/mol  (addition)
→ C=C(CC=N)COC(C)=O: ΔE = -36 kJ/mol, Ea = 151 kJ/mol  (addition)
→ C=C(C)COC(=O)/N=C\C: ΔE = -30 kJ/mol, Ea = 413 kJ/mol